Loss of ethylene: 10 computed examples (gas phase, electronic energies; products apart; closed-shell steps only; machine-learned potential)

reaction energy in kJ/mol
- CCOC1(C)OCOC1=S → C=C.CC1(O)OCOC1=S: 73 ± 3
- CCN1[C@@H](C)[C@]1(C)C(N)=S → C=C.C[C@@H]1N[C@@]1(C)C(N)=S: 83 ± 3
- CCNC(=O)C(C)(S)Cl → C=C.CC(S)(Cl)C(=N)O: 154 ± 3
- C#C[SiH2]/C(=N\CC)OC → C#C[SiH2]C(=N)OC.C=C: 87 ± 3
- C=CC(N)CC → C=C.CCC=N: 84 ± 2
- C=CC(C)(CC)N(C)N → C/C=C(\C)N(C)N.C=C: 85 ± 3
- CCOCC(=O)O → C=C.O=C(O)CO: 66 ± 1
- C=C(/N=C(\N)C=N)SCC → C=C.CC(=S)/N=C(\N)C=N: 55 ± 3
- CCNC(=S)/N=C(/C)Br → C/C(Br)=N/C(=N)S.C=C: 148 ± 3
- C=C(S)C(CC)COC → C=C.COC/C=C(\C)S: 111 ± 3